Calculated reaction energies (gas phase, electronic energies; relative to the pair in contact; products in contact; machine-learned potential, ±2 kJ/mol)

**COS(C)(=O)=O.C[S-]**

| product | reaction energy (kJ/mol) |
|---|---|
| CS(=O)(=O)[O-].CSC | -152 |
| C=S(=O)([O-])OC.CS | 72 |
| COS(=O)[O-].CSC | -57 |
| COS(C)=O.CS[O-] | 136 |